Computed reactant, transition state and product (gas phase, no zero-point energy; ±0.4 kcal/mol)

CCCOC(C)OC(=O)O → C=COCCC.O=C(O)O

22
reactant, positions in Å
C 2.13 0.99 -0.89
C 0.79 0.83 -1.60
C 0.30 -0.60 -1.58
O 0.21 -1.12 -0.25
C -1.05 -1.14 0.29
C -1.04 -1.95 1.57
O -1.59 0.20 0.48
C -0.97 1.02 1.31
O -0.01 0.80 2.00
O -1.59 2.21 1.25
H 2.89 0.35 -1.35
H 2.05 0.70 0.16
H 2.48 2.02 -0.94
H 0.88 1.13 -2.64
H 0.05 1.49 -1.15
H 1.01 -1.24 -2.09
H -0.67 -0.69 -2.07
H -1.78 -1.55 -0.42
H -2.01 -1.90 2.05
H -0.28 -1.57 2.24
H -0.82 -2.98 1.32
H -1.12 2.78 1.86

22
transition state, 34.5 kcal/mol above the reactant
C 2.46 0.89 -1.23
C 1.00 0.81 -1.64
C 0.45 -0.59 -1.61
O 0.55 -1.11 -0.25
C -0.53 -1.53 0.31
C -0.55 -1.83 1.69
O -1.62 0.56 0.19
C -1.90 1.01 1.31
O -1.66 0.47 2.43
O -2.53 2.21 1.35
H 3.08 0.27 -1.88
H 2.59 0.55 -0.21
H 2.82 1.91 -1.30
H 0.87 1.17 -2.67
H 0.37 1.43 -1.00
H 1.04 -1.27 -2.22
H -0.60 -0.62 -1.90
H -1.39 -1.68 -0.31
H -1.07 -0.78 2.09
H 0.42 -1.90 2.16
H -1.27 -2.60 1.95
H -2.66 2.41 2.28

22
product, 12.4 kcal/mol relative to the reactant
C 2.68 0.77 -1.16
C 1.21 0.89 -1.54
C 0.46 -0.41 -1.39
O 0.53 -0.81 -0.01
C -0.36 -1.75 0.36
C -0.40 -2.23 1.61
O -2.26 0.71 -0.15
C -2.33 1.12 0.97
O -1.92 0.49 2.07
O -2.87 2.31 1.28
H 3.18 0.03 -1.79
H 2.79 0.47 -0.12
H 3.19 1.72 -1.29
H 1.11 1.21 -2.57
H 0.72 1.64 -0.92
H 0.91 -1.20 -2.00
H -0.59 -0.29 -1.66
H -1.06 -2.07 -0.40
H -1.52 -0.36 1.81
H 0.32 -1.92 2.36
H -1.12 -2.99 1.86
H -2.82 2.42 2.23

Bond lengths, start to saddle to product (Å; atoms in order): C5-O7 1.46, 2.37, 3.15; C6-H19 1.09, 1.24, 2.19; O9-H19 3.37, 1.43, 0.98